Hydrogen shift, calculated reaction energy and barrier (electronic energies, gas phase; closed-shell steps only; ±3 kJ/mol)

(reaction energy, barrier; kJ/mol)
CC1CCONC1 → C[C-]1CCO[NH2+]C1: 321, 333
CC(=O)Nc1cccc(CCl)c1 → CC(=O)/N=C1\C=C(CCl)C=CC1: 136, 343
Sc1cccc(CCl)c1 → S=C1C=C(CCl)C=CC1: 95, 273
N[C@H]1CCN[C@@H]1OC=S → N[C@H]1[CH-]C[NH2+][C@@H]1OC=S: 327, 355
O=C(O)Cc1cccc(CCl)c1 → O=C(O)/C=C1/C=CC=C(CCl)C1: 100, 383
ClC1CC=CN1 → ClC1=[NH+][CH-]CC1: 150, 267